Loss of formaldehyde: 6 computed examples (gas phase, no zero-point energy; products apart; closed-shell steps only; machine-learned potential, ±0.03 eV)

barrier, reaction energy in eV
- COC1C(C)=C1C=N → C=O.CC1=CC1C=N: 2.13, 0.62
- COC(C)(C=O)N(C)C → C=C(OC)N(C)C.C=O: 3.45, 0.99
- CO/C(O)=C(\C)SC=O → C=C(S)C(=O)OC.C=O: 2.65, 0.58
- CO/C=C(\N)C(C)CO → C=O.CC/C(N)=C/OC: 4.04, 0.93
- COC(F)C(N)=C=O → C=O.N/C(C=O)=C/F: 2.37, 0.70
- COC1(CBr)CCC1=O → C=O.OC1=C(CBr)CC1: 2.73, 0.97